Loss of ketene, calculated reaction energy (gas phase, no zero-point energy; products apart; closed-shell steps only)

(reaction energy; kJ/mol)
- C=C(O)C(=O)C(C)=O → C=C=O.CC(O)=C=O: 186 ± 1
- C=CO[C@@H]1C(=S)CC[Si@H]1C → C=C=O.C[SiH]1C=C(S)CC1: -4 ± 3
- CCC(C)P(CC)OC(C)=O → C=C=O.CCC(C)P(O)CC: 150 ± 3
- O=C1CC2=NC2O1 → C=C=O.N#CC=O: -46 ± 2
- C=C(O)C#CSNC → C#CSNC.C=C=O: 82 ± 2
- C#COB(C)O → C=C=O.CB=O: 29 ± 2
- CC(=O)NNC(C)=O → C=C=O.CC(=O)NN: 160 ± 2
- COC(=O)C[Si](C)(C)Cl → C=C=O.CO[Si](C)(C)Cl: 68 ± 3
- CC[C@@](C)(F)S[C@@H]1CO1 → C=C=O.CCC(C)(F)S: -10 ± 3
- COC(C)(C)C(C)C(C)=O → C=C=O.CCC(C)(C)OC: 117 ± 2
- C=COCC(S)=C=O → C=C(S)C=O.C=C=O: 1 ± 2
- C=C=C(C(=C)F)C(C)=O → C=C(F)C#CC.C=C=O: 121 ± 3